Lowest calculated barriers found (gas phase, electronic energies; relative to separate molecules; products apart, ions in contact; closed-shell steps only)

{"reactant": "C=CNC1CC1.S=C/N=C1/CN1", "reactions_kj_mol": [{"product": "C1=N[C@@]2(CN2)C[C@@H](NC2CC2)S1", "barrier": 12, "reaction_energy": -226, "error": 4, "type": "[4+2] cycloaddition"}, {"product": "C/C=[NH+]/C1CC1.[S-]/C=N\\C1=NC1", "barrier": 20, "reaction_energy": -56, "error": 4, "type": "hydrogen transfer between molecules"}, {"product": "S=CNC1(C/C=N/C2CC2)CN1", "barrier": 31, "reaction_energy": -194, "error": 4, "type": "addition"}]}

{"reactant": "C#CCB(C)O.C[SiH](C)C", "reactions_kj_mol": [{"product": "C.C#CCB(O)C[SiH](C)C", "barrier": 234, "reaction_energy": -8, "error": 3}, {"product": "C/C=C(\\CB(C)O)[SiH](C)C", "barrier": 301, "reaction_energy": -137, "error": 3}, {"product": "C=C(CB(C)O)C[SiH](C)C", "barrier": 351, "reaction_energy": -131, "error": 3, "type": "addition"}]}

{"reactant": "O=C(Cl)CC(F)F", "reactions_kj_mol": [{"product": "Cl.O=C=CC(F)F", "barrier": 205, "reaction_energy": 116, "error": 2, "type": "loss of hydrogen chloride"}, {"product": "F.O=C(Cl)/C=C/F", "barrier": 268, "reaction_energy": 80, "error": 2, "type": "loss of hydrogen fluoride"}, {"product": "F.O=C(Cl)/C=C\\F", "barrier": 279, "reaction_energy": 95, "error": 2, "type": "loss of hydrogen fluoride"}, {"product": "C=CF.O=C(F)Cl", "barrier": 302, "reaction_energy": 119, "error": 2}, {"product": "O/C(Cl)=C\\C(F)F", "barrier": 319, "reaction_energy": 76, "error": 2, "type": "[1,3] hydrogen shift"}, {"product": "FC(F)CCl.[C-]#[O+]", "barrier": 366, "reaction_energy": 47, "error": 2, "type": "loss of carbon monoxide"}, {"product": "O=CC(Cl)C(F)F", "barrier": 381, "reaction_energy": 65, "error": 2}]}

{"reactant": "CC(=O)C/C=C/P(C)(C)=O", "reactions_kj_mol": [{"product": "CC(=O)/C=C\\C=P(C)(C)O", "barrier": 243, "reaction_energy": 93, "error": 3, "type": "[1,5] hydrogen shift"}, {"product": "CC(=O)CC=C=P(C)(C)O", "barrier": 252, "reaction_energy": 194, "error": 3, "type": "[1,3] hydrogen shift"}, {"product": "CC(=O)CCC1CP1(C)=O", "barrier": 344, "reaction_energy": 70, "error": 9}]}